Isomers by computed energy, kcal/mol (gas phase, electronic energies; best shapes found; from a machine-learned potential)

| isomer | energy |
|---|---|
| CNN1CC(=O)OC1(Cl)NC | 0.0 |
| C/N=C(/Cl)N(CC(=O)O)NC | 14.4 ± 0.8 |
| CNN1C=C(O)OC1(Cl)NC | 30.2 ± 0.8 |
| C=C(O)OC(Cl)(/N=N/C)NC | 33.5 ± 0.8 |

| isomer | energy |
|---|---|
| CN1OC(C)(O)CS1 | 0.0 |
| CC(=O)CSN(C)O | 4.1 ± 0.6 |
| C/C(O)=C\SN(C)O | 13.5 ± 0.6 |
| C=C(O)CSN(C)O | 14.8 ± 0.6 |

| isomer | energy |
|---|---|
| c1ncsn1 | 0.0 |
| N#CNC=S | 17.4 ± 0.4 |
| [c-]1nsc[nH+]1 | 45.8 ± 0.3 |
| [C-]#[N+]SC=N | 47.2 ± 0.4 |

| isomer | energy |
|---|---|
| CC1C=CSC1 | 0.0 |
| C/C=C(\C)C=S | 10.3 ± 0.4 |
| C/C=C(/C)C=S | 11.9 ± 0.4 |
| C=C/C=C/SC | 16.1 ± 0.4 |
| CC=C=CSC | 30.3 ± 0.4 |
| C#CC(C)SC | 33.9 ± 0.4 |
| C=[S+][CH-]/C=C/C | 46.9 ± 0.4 |

| isomer | energy |
|---|---|
| C[C@@]1(C#N)O[C@@H](O)CP1 | 0.0 |
| CC(=C=N)PCC(=O)O | 3.3 ± 0.6 |
| C/C(C#N)=P/CC(O)O | 4.8 ± 0.6 |
| C/C(C#N)=P\CC(O)O | 7.3 ± 0.6 |
| CC(O)(C#N)PCC=O | 9.9 ± 0.6 |
| CC(O)(C#N)P/C=C/O | 15.3 ± 0.6 |

| isomer | energy |
|---|---|
| O=C1N[C@@H](O)C[C@@]1(F)CO | 0.0 |
| CC(F)(CO)C(=O)/N=C\O | 12.6 ± 0.7 |
| CC(F)(CO)/C(O)=N/C=O | 12.8 ± 0.7 |
| C[C@@]1(F)CO[C@@]1(O)/N=C\O | 30.5 ± 0.7 |